Lowest calculated barriers found (gas phase, no zero-point energy; reactants and products apart; from a machine-learned potential)

From COB1CC1Cl.N=CCN=N
1. COB(/N=N/CC=N)C(C)Cl; ΔE = -59 ± 1 kcal/mol; barrier 29 ± 1 kcal/mol
2. COB(CCCl)/N=N/CC=N; ΔE = -59 ± 1 kcal/mol; barrier 30 ± 1 kcal/mol

* * *

From BC1NCNN1.O=C1SSC1=S
1. S=C1SSC12O[BH2-]C1NNC[NH+]12; ΔE = -33 ± 1 kcal/mol; barrier 0 ± 1 kcal/mol

* * *

From C[C@@H]1C[Si@H]1[C@@](C)(N)S
1. C[C@@H]1C[Si@H]1[C@@](C)([NH3+])[S-]; ΔE = +20 ± 1 kcal/mol; barrier 32 ± 1 kcal/mol
2. CC(=N)[Si@@H]1C[C@H]1C.S; ΔE = +17 ± 1 kcal/mol; barrier 39 ± 1 kcal/mol
3. C=C[Si@@H](C)[C@@](C)(N)S; ΔE = -20 ± 1 kcal/mol; barrier 62 ± 2 kcal/mol